Computed reactions, easiest found (gas phase, electronic energies; reactants and products apart; closed-shell steps only; from a machine-learned potential)

CCO.OB(O)C1=CC1

| product | barrier (kJ/mol) | reaction energy (kJ/mol) |
|---|---|---|
| CCO[C@H]1C[C@@H]1B(O)O | 161 ± 3 | -151 ± 3 |
| CCOC1(B(O)O)CC1 | 178 ± 3 | -153 ± 3 |
| CC[C@]1(B(O)O)C[C@@H]1O | 258 ± 3 | -181 ± 3 |

CC#CC1=CC1.CCO

| product | barrier (kJ/mol) | reaction energy (kJ/mol) |
|---|---|---|
| CCOC(C)=C=C1CC1 | 209 ± 2 | -110 ± 2 |

CCO.FCC1=CC1

| product | barrier (kJ/mol) | reaction energy (kJ/mol) |
|---|---|---|
| CC[C@]1(CF)C[C@@H]1O | 265 ± 2 | -213 ± 2 |

CCO.O=[N+]([O-])C1=CC1

| product | barrier (kJ/mol) | reaction energy (kJ/mol) |
|---|---|---|
| CCO[N+]([O-])(O)C1=CC1 | 176 ± 3 | 137 ± 3 |
| OCCON(O)C1=CC1 | 231 ± 9 | 2 ± 3 |

CCO.NC1=CC1

| product | barrier (kJ/mol) | reaction energy (kJ/mol) |
|---|---|---|
| CCO.N=C1CC1 | 133 ± 2 | -55 ± 2 |
| CCOC1(N)CC1 | 148 ± 2 | -174 ± 2 |
| CCO[C@H]1C[C@@H]1N | 211 ± 2 | -150 ± 2 |

C1=C(c2ccncc2)C1.CCO

| product | barrier (kJ/mol) | reaction energy (kJ/mol) |
|---|---|---|
| CCO[C@H]1C[C@@H]1c1ccncc1 | 162 ± 4 | -161 ± 4 |
| CCOC1CC(C2=CC2)=CC=N1 | 259 ± 4 | 43 ± 4 |
| C[C@H](O)[C@H]1C=C(C2=CC2)CC=N1 | 264 ± 4 | 7 ± 4 |
| CCOC1CN=CC=C1C1=CC1 | 284 ± 4 | 67 ± 4 |

CCO.ClCC1=CC1

| product | barrier (kJ/mol) | reaction energy (kJ/mol) |
|---|---|---|
| CCOC1(CCl)CC1 | 156 ± 2 | -179 ± 2 |
| CCO[C@H]1C[C@@H]1CCl | 169 ± 2 | -175 ± 2 |

CCO.CS(=O)(=O)C1=CC1

| product | barrier (kJ/mol) | reaction energy (kJ/mol) |
|---|---|---|
| CCOC1CC1=S(C)(=O)O | 88 ± 3 | 11 ± 3 |
| CS(=O)(O)=C1CC1CCO | 242 ± 3 | 1 ± 3 |
| CC(O)S(C)(=O)(O)C1=CC1 | 343 ± 3 | 205 ± 3 |